Easiest reactions found, calculated (gas phase, electronic energies; products apart; closed-shell steps only; from a machine-learned potential, ±2 kJ/mol)

Start: C#CC(C)(C)C(C)SC
1. C=C=C(C)C.C=CSC; barrier 248 kJ/mol, energy change 84 kJ/mol
2. C#CC(C)(C)C=C.CS; barrier 299 kJ/mol, energy change 98 kJ/mol  (loss of methanethiol)

* * *

Start: N#CSC(=O)C=O
1. N#CSC=O.[C-]#[O+]; barrier 127 kJ/mol, energy change -24 kJ/mol  (loss of carbon monoxide)
2. O=CN=C=S.[C-]#[O+]; barrier 138 kJ/mol, energy change -55 kJ/mol  (loss of carbon monoxide)
3. O=CC(=O)N=C=S; barrier 150 kJ/mol, energy change -55 kJ/mol  ([1,3] shift of a group)